N#COc1ccccc1 with 10 partners: lowest computed barriers found (gas phase, electronic energies; reactants and products apart; ±0.04 eV)

| partner | products | barrier (eV) | reaction energy (eV) |
|---|---|---|---|
| cyclopentadiene | N#COC1=CC=C[C@H]2[C@@H]1[C@@H]1C=C[C@H]2C1 | 1.33 | 0.10 |
| silane | C#N.[SiH3]Oc1ccccc1 | 2.02 | -1.83 |
| methylborane | CBC1(OC#N)C=CCC=C1 | 1.86 | -0.02 |
| methyl vinyl ether | CO[C@H]1C[C@@H]2C=C[C@H]1C=C2OC#N | 1.66 | 0.16 |
| nitrone | CN1CN=C(Oc2ccccc2)O1 | 0.55 | -1.49 |
| 1,3-butadiene | C=C[C@H]1C[C@@H]2C=C[C@@]1(OC#N)C=C2 | 1.47 | 0.14 |
| performic acid | N#CO[C@]12C=CC=C[C@H]1O2.O=CO | 1.24 | -0.93 |
| furan | N#COC1=C[C@H]2C=C[C@@H]1[C@H]1C=CO[C@@H]21 | 1.72 | 0.62 |
| hydrazine | N=C(NN)Oc1ccccc1 | 1.69 | -1.32 |
| methanethiol | CSC(=N)Oc1ccccc1 | 1.90 | -1.05 |